Addition, calculated (gas phase, electronic energies; relative to separate molecules; closed-shell steps only; from a machine-learned potential)

(barrier, reaction energy; kcal/mol)
- N#Cc1ccc(C#N)cc1.NN → N#Cc1ccc(C(=N)NN)cc1: 47.5 ± 0.8, -18.2 ± 0.8
- CCO.Cc1ccc(C#N)cc1 → CCOC(=N)c1ccc(C)cc1: 53.9 ± 0.8, -12.6 ± 0.8
- N.N#CCN → N=C(N)CN: 55.1 ± 0.3, -11.5 ± 0.3
- C=P.N#Cc1ccco1 → C=P[C@@H]1C=C[C@@H](C#N)O1: 39.5 ± 0.6, -2.5 ± 0.6
- C#N.CN → CNC=N: 49.3 ± 0.3, -17.0 ± 0.3
- F.N#CCc1ccccc1 → N#CCC1=CC(F)CC=C1: 62.8 ± 0.7, +20.1 ± 0.7
- COc1ccc(C#N)cc1.[SiH4] → COC1=CCC(=C=N[SiH3])C=C1: 59.3 ± 0.8, +12.6 ± 0.8
- CCO.N#CC#N → N#CC(=N)CCO: 91.9 ± 0.5, -18.3 ± 0.5
- C=[N+](C)[O-].N#Cc1ccncc1 → CN(O)Cc1cc(C#N)ccn1: 36.0 ± 0.9, -23.4 ± 0.8
- C#CCC#N.CN → C#CCC(=N)NC: 46.5 ± 0.5, -18.4 ± 0.5
- COc1ccc(C#N)cc1.c1ccoc1 → COC1=CCC(C#N)=CC1c1ccco1: 62.0 ± 1.1, +6.6 ± 1.1
- N#CC(N)=O.[N-]=[N+]=N → [N-]=[N+]=NC(=N)C(N)=O: 21.0 ± 0.6, -17.6 ± 0.6
- C=CO.N#CC(F)(F)F → O=CC/N=C/C(F)(F)F: 38.2 ± 0.6, -16.9 ± 0.6
- C#N.c1cc[nH]c1 → N=CC1C=CN=C1: 49.8 ± 0.5, +8.9 ± 0.5
- C=CC=C.N#Cc1ccccc1 → C=C=CCC(=N)c1ccccc1: 49.0 ± 0.9, +5.7 ± 0.8
- N#COc1ccccc1.NN → N#COC1=CCC(NN)C=C1: 66.7 ± 0.8, +13.3 ± 0.8
- C#N.c1c[nH]cn1 → N#CC1C=NCN1: 50.0 ± 0.5, +4.2 ± 0.5
- CP(C)C#N.c1cc[nH]c1 → CP(C)/C=N/C1C=CN=C1: 64.0 ± 0.7, +24.6 ± 0.7
- CNC.N#CC(N)=O → CNCC(N)(O)C#N: 82.0 ± 0.6, -6.0 ± 0.6
- CC#CC#N.NO → CC(=C=C=N)ON: 54.2 ± 0.5, +3.2 ± 0.5
- C=CO.N#Cc1ccccc1 → N#CC1=CC=CCC1CC=O: 44.6 ± 0.8, +0.7 ± 0.8
- CC#CCN.CON(C)O → C/C=C(\CN)ON(C)OC: 50.5 ± 0.7, -28.3 ± 0.7
- F.N#Cc1ccccc1 → N=C(F)c1ccccc1: 46.5 ± 0.6, -4.8 ± 0.6
- BO.N#Cc1ccccc1 → OBN=C=C1C=CC=CC1: 49.7 ± 0.7, +4.2 ± 0.7
- CC(=O)O.N#CCCl → C=C(O)OC(=N)CCl: 44.1 ± 0.6, +14.2 ± 0.6